Ring opening, calculated (gas phase, no zero-point energy)

reaction energy, barrier in kcal/mol
CN1CC([SiH3])=C1O>>C=C([SiH3])/C(O)=N/C  -19.9 ± 0.5  28.7 ± 0.5
CN1C=C(C=O)C(C)(N)O1>>CC(=[NH2+])/C(C=O)=C\N(C)[O-]  -4.9 ± 0.7  12.4 ± 0.7
N#CC1CC=C1Cl>>C=C/C(Cl)=C\C#N  -10.9 ± 0.5  36.2 ± 0.5
NC1=CCC1P>>C=C/C(N)=C\P  -9.0 ± 0.4  35.0 ± 0.4
OC[C@@H]1N[C@H]1F>>OC/C=[NH+]/[CH-]F  30.2 ± 0.4  46.4 ± 0.4
O/C=C1/OC12BCOC2>>O=C(C=[OH+])C1=[BH-]COC1  -11.3 ± 2.1  16.6 ± 2.1